Computed activation energies (gas phase, electronic energies; relative to separate molecules; from a machine-learned potential, ±0.8 kcal/mol)

reactant: CC[OH:3].FC(F)/[CH:1]=[CH:2]\CCl
product: CC[O:3][CH:2](CCl)[CH2:1]C(F)F
bonds: broken O3–H4; formed C1–H4, C2–O3
barrier: 48.9 kcal/mol

reactant: CC[OH:3].FC(F)/[CH:1]=[CH:2]\CCl
product: CC[O:3][CH:1](C(F)F)[CH2:2]CCl
bonds: broken O3–H4; formed C1–O3, C2–H4
barrier: 52.5 kcal/mol


reactant: CC[OH:3].ClC/[CH:2]=[CH:1]/C1CCC1
product: CC[O:3][CH:1](C1CCC1)[CH2:2]CCl
bonds: broken O3–H4; formed C1–O3, C2–H4
barrier: 50.3 kcal/mol

reactant: CC[OH:3].ClC/[CH:2]=[CH:1]/C1CCC1
product: CC[O:3][CH:2](CCl)[CH2:1]C1CCC1
bonds: broken O3–H4; formed C1–H4, C2–O3
barrier: 56.0 kcal/mol

reactant: ClC/[CH:2]=[CH:1]/C1CCC1.OC[CH3:3]
product: OC[CH2:3][CH:2](CCl)[CH2:1]C1CCC1
bonds: broken C3–H4; formed C1–H4, C2–C3
barrier: 91.6 kcal/mol